Hydrogen shift, calculated reaction energy and barrier (gas phase, no zero-point energy; closed-shell steps only; machine-learned potential)

reaction energy, barrier in kcal/mol
C[C@@H]1NC[Si@H]1C | CC1[NH2+]C[Si-]1C | 35 ± 1 | 55 ± 1
CCNC1=C(O)NCC1 | CCNC1=C(O)[NH2+]C[CH-]1 | 49 ± 1 | 76 ± 1
CN(C)C1=CCCS1(=O)=O | C[N+](C)=C1CCC=S1(=O)[O-] | 43 ± 1 | 78 ± 1
CC(=O)N(C)Cc1ccc(N)cc1 | CC(=O)N(C)CC1=CCC(=N)C=C1 | 27 ± 1 | 82 ± 1
C/N=C1\C=C(C)OC1 | C/N=C1/[CH-][O+]=C(C)C1 | 46 ± 2 | 74 ± 1
C[C@@H]1C[C@@H]2[C@@H](NC[C@H]2C)N1 | C[C@@H]1C[C-]2[C@H](C)C[NH2+][C@H]2N1 | 81 ± 1 | 94 ± 1
CN1CSC=C1CON | C[N+]1=CSC[C-]1CON | 26 ± 1 | 61 ± 1
CC(C)C1C(=N)CON1C | CC(C)C1C([NH-])=CO[NH+]1C | 51 ± 1 | 62 ± 1
C=C1N[C@@H](C)C(=O)[C@@H]1Cl | C=C1[NH2+]C(C)C([O-])=C1Cl | 26 ± 1 | 60 ± 1